Loss of ketene: 6 computed examples (electronic energies, gas phase; products apart; closed-shell steps only; from a machine-learned potential, ±3 kJ/mol)

reaction energy, barrier in kJ/mol
CC(=O)O[C@@H]1C[C@H]2CCC[C@@H]1C2>>C=C=O.O[C@@H]1C[C@H]2CCC[C@@H]1C2  173  324
C#COC(Br)CN>>C=C=O.N/C=C/Br  -78  156
O=C=CC1CCN=N1>>C1=NN=CC1.C=C=O  61  234
C=C(O)OC#CC(O)P>>C=C=O.O=C=CC(O)P  -93  107
CC(=O)CCOB(O)O>>C=C=O.CCOB(O)O  127  388
C=C(O)OC#CC(O)P>>C=C=O.OC#CC(O)P  34  207